Calculated reactions, lowest barriers found (electronic energies, gas phase; products apart; closed-shell steps only)

product, barrier, reaction energy (eV)

# CCN1CC(C)=NC1(F)N=O
CCN1CC(C)(N=O)N=C1F	1.21 ± 0.09	-0.16 ± 0.03

# CC(=O)CCC(=O)[O-]
C=C([O-])CCC(=O)O	0.76 ± 0.01	0.63 ± 0.01
C/C([O-])=C/CC(=O)O	0.79 ± 0.01	0.16 ± 0.01
C/C([O-])=C\CC(=O)O	0.83 ± 0.01	0.71 ± 0.01
CC1(O)CC=C([O-])O1	1.69 ± 0.02	1.06 ± 0.02
CC(=O)C/C=C(\[O-])O	2.31 ± 0.01	0.89 ± 0.02
CC(=O)C/C=C(/[O-])O	2.39 ± 0.01	1.01 ± 0.01
C/C(O)=C\CC(=O)[O-]	3.08 ± 0.02	0.73 ± 0.01

# FCN1OCCP1F
[CH2-]N1OCC[P+]1(F)F	1.51 ± 0.03	0.63 ± 0.02
OCCP(F)/N=C\F	2.39 ± 0.09	-1.18 ± 0.02
OCCP(F)/N=C/F	2.47 ± 0.09	-1.24 ± 0.02
F.FCN1OCC=P1	2.76 ± 0.02	1.91 ± 0.02
C=CP(F)N(O)CF	3.14 ± 0.02	0.56 ± 0.02

# CCC(C)(C)C1CC1
C=C(C)C(C)(C)CC	3.08 ± 0.09	-0.36 ± 0.01
C=CCC(C)(C)CC	3.10 ± 0.09	-0.28 ± 0.01
C/C=C/C(C)(C)CC	3.10 ± 0.09	-0.38 ± 0.01
C=C(C)C1CC1.CC	4.74 ± 0.01	0.91 ± 0.01

# CB/C(NC)=C(/C=S)CC
CBC(=N/C)/C(=C\S)CC	1.59 ± 0.03	0.44 ± 0.03
CBN(C)/C=C(\C=S)CC	3.35 ± 0.09	-1.03 ± 0.03

# C=NC1(C)CCNN1
C=N.CC1=NNCC1	2.51 ± 0.03	0.38 ± 0.03
C=NC(=C)CCNN	3.00 ± 0.02	0.81 ± 0.02